Loss of hydrogen chloride: 12 computed examples (gas phase, no zero-point energy; closed-shell steps only; machine-learned potential)

barrier in kJ/mol
- C[C@@H](O)C1=C([C@@H](C)Cl)CC1 → C=CC1=C(C(C)O)CC1.Cl: 209 ± 3
- CC1=NP[C@@]2(Cl)OC[C@H]2O1 → CC1=NP=C2OCC2O1.Cl: 191 ± 3
- CC[C@@]1(Cl)[C@@H](Br)C1(C)C → C/C=C1/C(Br)C1(C)C.Cl: 260 ± 3
- O=C(O)[C@@]1(Cl)C[C@@H]1Br → Cl.O=C(O)C1=CC1Br: 356 ± 2
- N=C(Cl)/C=C(/S)SSN → Cl.N#C/C=C(/S)SSN: 147 ± 3
- CC(Cl)C(=O)P(C)C → C=CC(=O)P(C)C.Cl: 250 ± 2
- CC(O)(Cl)C1=NC1 → C=C(O)C1=NC1.Cl: 186 ± 2
- CN(CCl)CCl → C=[N+]([CH2-])CCl.Cl: 204 ± 2
- CC(C)(CCl)C(F)CCO → CC(C)(C)C(F)CC=O.Cl: 276 ± 3
- C=C=C1CC=C(C)C(Cl)N1C → C=C=C1C=CC(C)=CN1C.Cl: 309 ± 3
- C=C(C)/C(F)=C(/C)Cl → C=C=C(F)C(=C)C.Cl: 333 ± 2
- C=CC[C@@H](N)[C@H]([SiH3])Cl → C=CCC(N)C=[SiH2].Cl: 308 ± 9